Lowest calculated barriers found (electronic energies, gas phase; reactants and products apart; closed-shell steps only)

reaction, barrier, reaction energy (kcal/mol)
C[C@@H]1CCC[C@]1(C)O>>C=C1CCCC1C.O  67.4 ± 0.3  15.6 ± 0.3
C[C@@H]1CCC[C@]1(C)O>>CCCC(C)C(C)=O  81.7 ± 0.3  2.7 ± 0.3
C[C@@H]1CCC[C@]1(C)O>>CCCCCC(C)=O  83.3 ± 0.3  3.3 ± 0.3
C[C@@H]1CCC[C@]1(C)O>>C.CC1CCCC1=O  89.0 ± 0.3  6.4 ± 0.3
C[C@@H]1CCC[C@]1(C)O>>C.CC1(O)C=CCC1  92.7 ± 2.0  19.5 ± 0.3
C[C@@H]1CCC[C@]1(C)O>>C.CC1=C(O)CCC1  114.5 ± 0.3  16.7 ± 0.3
COC(CF)NN>>CO.N/N=C/CF  54.5 ± 0.5  9.4 ± 0.5
COC(CF)NN>>CO.N/N=C\CF  58.8 ± 0.5  10.3 ± 0.5
COC(CF)NN>>CO[C-](CF)N[NH3+]  67.8 ± 0.5  65.4 ± 0.5
COC(CF)NN>>CNN.O=CCF  70.4 ± 0.5  12.0 ± 0.5
COC(CF)NN>>COC(=N)CF.N  86.9 ± 0.5  -24.1 ± 0.5
COC(CF)NN>>CF.CO/C=N/N  103.9 ± 0.5  11.5 ± 0.5
C[C@@H]1C=C[C@H](O)O1>>CC(O)/C=C\C=O  44.6 ± 0.3  6.7 ± 0.3
C[C@@H]1C=C[C@H](O)O1>>C[C@H]1OC=C[C@H]1O  65.3 ± 0.3  2.9 ± 0.3
C[C@@H]1C=C[C@H](O)O1>>C=C/C=C\C(O)O  69.4 ± 0.3  10.1 ± 0.3
C[C@@H]1C=C[C@H](O)O1>>C[C@@H]1C[C@@H]2O[C@@H]2O1  74.0 ± 0.3  12.8 ± 0.3
C/C(N)=C(\N)F.N/C=C/[S+]1[BH2-]C1>>C=C(N)C(N)(F)C(N)C[S+]1[BH2-]C1  35.4 ± 0.8  -24.9 ± 0.8
C=C1[C@@H](C)C[C@@](F)(CO)[C@H]1O>>C=C1C(O)=C(CO)CC1C.F  60.9 ± 0.8  6.5 ± 0.8
C=C1[C@@H](C)C[C@@](F)(CO)[C@H]1O>>C=C1[C@@H](C)C/C(=C/O)[C@H]1O.F  61.0 ± 0.8  11.8 ± 0.8
C=C1[C@@H](C)C[C@@](F)(CO)[C@H]1O>>C=C1[C@H](O)C(CO)=C[C@@H]1C.F  65.0 ± 0.8  15.4 ± 0.8
C=C1[C@@H](C)C[C@@](F)(CO)[C@H]1O>>C=C[C@@H](C)C[C@](F)(C=O)CO  82.0 ± 0.8  12.3 ± 0.8
C=C1[C@@H](C)C[C@@](F)(CO)[C@H]1O>>C=C(C=O)[C@@H](C)C[C@@H](F)CO  92.3 ± 0.8  8.5 ± 0.8
CC/N=C(\C)CSSC(C)C>>C.C=NC(=C)CSSC(C)C  81.0 ± 0.8  24.9 ± 0.8